Reactions found by calculation (gas phase, electronic energies; products apart; machine-learned potential)

C[N:2]([CH3:1])[N+:3](=O)[O-:4] → C[N:2]=[CH2:1].O=[N:3][OH:4] (fragmentation): broken C1–H5, N2–N3; formed O4–H5; ΔE = 5.0 ± 0.4 kcal/mol   barrier 51.9 ± 0.5 kcal/mol

C[N:2]([N+](=O)[O-:3])[CH3:1] → C/[N:2]=[N+](\[O-])[O:3][CH3:1] ([1,3] shift of a group): broken C1–N2; formed C1–O3; ΔE = 12.5 ± 0.4 kcal/mol   barrier 69.8 ± 0.4 kcal/mol

C[N:1]([CH3:2])[N+:3](=O)[O-:4] → C[NH:1][CH2:2][O:4][N:3]=O (rearrangement): broken N1–N3, C2–H5; formed N1–H5, C2–O4; ΔE = -11.4 ± 0.4 kcal/mol   barrier 77.1 ± 0.4 kcal/mol


C#C[C:1](=[NH:2])[CH:3]=[NH:4] → C#C[C:1][NH2:2].[CH:3]#[N:4] (loss of hydrogen cyanide): broken C1–C3, N4–H5; formed N2–H5; ΔE = 41.7 ± 0.4 kcal/mol   barrier 45.9 ± 0.4 kcal/mol

C#C[C:1](C=[NH:3])=[NH:2] → C#C[C:1]1([NH2:2])C=[N:3]1 (rearrangement): broken N3–H4; formed C1–N3, N2–H4; ΔE = 26.7 ± 0.4 kcal/mol   barrier 48.0 ± 2.1 kcal/mol

C#CC(=[NH:1])[CH:2]=[NH:3] → C#CC1=[N:1][CH:2]1[NH2:3] (rearrangement): broken N1–H4; formed N1–C2, N3–H4; ΔE = 23.7 ± 0.4 kcal/mol   barrier 49.6 ± 2.1 kcal/mol

C#C[C:1](=[NH:2])[CH:3]=[NH:4] → C#C[C:1]#[N:2].[CH:3][NH2:4] (fragmentation): broken C1–C3, N2–H5; formed N4–H5; ΔE = 49.0 ± 0.4 kcal/mol   barrier 50.8 ± 0.4 kcal/mol

C#CC(=[NH:1])[CH:2]=N → C#CC([NH2:1])=[C:2]=N ([1,3] hydrogen shift): broken C2–H3; formed N1–H3; ΔE = 15.0 ± 0.4 kcal/mol   barrier 65.3 ± 0.4 kcal/mol


C[C@@]1(N)C[C@:1]1([OH:2])[F:3] → CC1(N)C[C:1]1=[O:2].[FH:3] (loss of hydrogen fluoride): broken C1–F3, O2–H4; formed F3–H4; ΔE = 19.1 ± 0.5 kcal/mol   barrier 51.4 ± 0.5 kcal/mol

C[C@:1]1(N)[C@](F)([OH:3])[CH2:2]1 → C[C@@:1]1(N)[C@@](F)([CH3:2])[O:3]1 (rearrangement): broken C1–C2, O3–H4; formed C1–O3, C2–H4; ΔE = -10.5 ± 0.5 kcal/mol   barrier 53.5 ± 0.5 kcal/mol

C[C@@]1(N)[CH2:1][C@@:2]1(F)[OH:3] → CC(N)([CH3:1])[C:2](F)=[O:3] (rearrangement): broken C1–C2, O3–H4; formed C1–H4; ΔE = -34.4 ± 0.5 kcal/mol   barrier 64.2 ± 0.5 kcal/mol

C[C@@:1]1(N)C[C@@:2]1(F)[OH:3] → C[CH:1](N)C[C:2](F)=[O:3] (rearrangement): broken C1–C2, O3–H4; formed C1–H4; ΔE = -34.0 ± 0.5 kcal/mol   barrier 68.2 ± 0.5 kcal/mol

C[C@@]1(N)[CH2:1][C@:2]1(O)[F:3] → CC1(N)[CH:1]=[C:2]1O.[FH:3] (loss of hydrogen fluoride): broken C1–H4, C2–F3; formed F3–H4; ΔE = 37.2 ± 0.5 kcal/mol   barrier 68.3 ± 0.5 kcal/mol


C=C(C)C(C(CO)=[CH2:2])=[C:1]=O → C=C(C)C1=C(CO)[CH2:2][C:1]1=O (ring closure (ring of 4)): formed C1–C2; ΔE = -3.2 ± 0.4 kcal/mol   barrier 25.3 ± 0.4 kcal/mol

C=C(C)[C:1](C(=C)C[OH:3])=[C:2]=O → C=C(C)[CH:1]1C(=C)C[O:3][C:2]1=O (rearrangement): broken O3–H4; formed C1–H4, C2–O3; ΔE = -27.4 ± 0.4 kcal/mol   barrier 47.3 ± 0.4 kcal/mol

C=C(C)C(C(C[OH:3])=[CH2:2])=[C:1]=O → C=C(C)C1=C([CH3:2])C[O:3][C:1]1=O (rearrangement): broken O3–H4; formed C1–O3, C2–H4; ΔE = -39.2 ± 0.4 kcal/mol   barrier 66.2 ± 0.4 kcal/mol


C/C(F)=C(/C#N)[C:1](C)([NH2:2])[Cl:3] → C/C(F)=C(/C#N)[C:1](C)=[NH:2].[ClH:3] (loss of hydrogen chloride): broken C1–Cl3, N2–H4; formed Cl3–H4; ΔE = 12.3 ± 0.7 kcal/mol   barrier 20.6 ± 0.7 kcal/mol

C/C(F)=C(/C#N)[C:1]([CH3:2])([NH2:3])[Cl:4] → C/C(F)=C(/C#N)[C:1](=[CH2:2])[NH2:3].[ClH:4] (loss of hydrogen chloride): broken C1–Cl4, C2–H5, N3–H6; formed N3–H5, Cl4–H6; ΔE = 15.3 ± 0.7 kcal/mol   barrier 79.3 ± 0.7 kcal/mol

N#C/C(=C(\F)[CH3:1])[C:2](N)(Cl)[CH3:3] → N#C/C(C(F)=[CH2:1])=[C:2](\N)Cl.[CH4:3] (loss of methane): broken C1–H4, C2–C3; formed C3–H4; ΔE = 18.6 ± 0.7 kcal/mol   barrier 81.4 ± 0.7 kcal/mol


C[N:1]([CH2:2]c1ccc(F)cc1)[N+:3](=O)[O-:4] → C/[N:1]=[CH:2]/c1ccc(F)cc1.O=[N:3][OH:4] (fragmentation): broken N1–N3, C2–H5; formed O4–H5; ΔE = -2.7 ± 0.9 kcal/mol   barrier 49.4 ± 0.9 kcal/mol

O=[N+:3]([N:2](Cc1ccc(F)cc1)[CH3:1])[O-:4] → Fc1ccc(C[N:2]=[CH2:1])cc1.O=[N:3][OH:4] (fragmentation): broken C1–H5, N2–N3; formed O4–H5; ΔE = 5.0 ± 0.9 kcal/mol   barrier 51.2 ± 0.9 kcal/mol

C[N:1]([N+](=O)[O-:3])[CH2:2]c1ccc(F)c[cH:4]1 → C/[N:1]=[N+](\[O-])[O:3][CH:4]1C=C(F)C=CC1=[CH2:2] ([3,3] sigmatropic shift): broken N1–C2; formed O3–C4; ΔE = 40.7 ± 0.9 kcal/mol   barrier 55.7 ± 0.9 kcal/mol

C[N:1]([N+](=O)[O-:3])[CH2:2]c1ccc(F)cc1 → C/[N:1]=[N+](\[O-])[O:3][CH2:2]c1ccc(F)cc1 ([1,3] shift of a group): broken N1–C2; formed C2–O3; ΔE = 11.3 ± 0.9 kcal/mol   barrier 62.9 ± 0.9 kcal/mol

O=[N+]([N:2](Cc1ccc(F)cc1)[CH3:1])[O-:3] → [O-]/[N+](=[N:2]\Cc1ccc(F)cc1)[O:3][CH3:1] ([1,3] shift of a group): broken C1–N2; formed C1–O3; ΔE = 12.6 ± 0.9 kcal/mol   barrier 69.4 ± 0.9 kcal/mol


CN1CC(F)C(=[S:1])C1=C=[N:2][SiH3:3] → CN1CC(F)C([S:1][SiH3:3])=C1C#[N:2] ([1,5] shift of a group): broken N2–Si3; formed S1–Si3; ΔE = -23.6 ± 0.8 kcal/mol   barrier 14.5 ± 0.8 kcal/mol

CN1CC(F)C(=[S:1])C1=[C:2]=N[SiH3:3] → CN1CC(F)C([SH:1])=C1[C:2]1=N[SiH2:3]1 (rearrangement): broken Si3–H4; formed S1–H4, C2–Si3; ΔE = 8.6 ± 0.8 kcal/mol   barrier 35.2 ± 0.8 kcal/mol

CN1CC(F)C(=S)[C:1]1=C=N[SiH3:2] → CN1C[C@@H](F)C(=S)[C@@H:1]1C#[N+][SiH2-:2] ([1,4] hydrogen shift): broken Si2–H3; formed C1–H3; ΔE = 32.9 ± 0.8 kcal/mol   barrier 52.4 ± 0.8 kcal/mol

CN1C[CH:1](F)C(=[S:2])C1=C=N[SiH3] → CN1C[C:1](F)=C([SH:2])C1=C=N[SiH3] (rearrangement): broken C1–H3; formed S2–H3; ΔE = 10.8 ± 0.8 kcal/mol   barrier 64.4 ± 0.8 kcal/mol


Cl[C:3]1([SH:4])C(=[O:1])[O:2]1 → Cl[C:3](C([OH:1])=[O:2])=[S:4] (rearrangement): broken O2–C3, S4–H5; formed O1–H5; ΔE = -29.7 ± 0.4 kcal/mol   barrier 8.2 ± 0.4 kcal/mol

O=[C:1]1[O:2][C:3]1(S)Cl → S[C:3](Cl)=[O:2].[O+]#[C-:1] (retro-[2+1] cycloaddition): broken C1–O2, C1–C3; ΔE = -30.9 ± 0.4 kcal/mol   barrier 17.5 ± 0.4 kcal/mol